Isomers, calculated energies in kcal/mol (gas phase, electronic energies; best shapes found; from a machine-learned potential)

CO[Si@@](C)(O)C[C@H](C)O < COC[Si@](C)(O)[C@H](C)O < CO[Si@@](C)(CO)[C@H](C)O
0.0, 46.9 ± 0.6, 51.5 ± 0.6

---

C=CCC(=C)N=C=O < O=C1N=C2CCC1C2 < C=C1CCC2OC2=N1 < O=C1NC2=CCC1C2 < O=C1NC2=CC1CC2 < OC1=NC2=CCC1C2 < OC1=N[C@@]23CC[C@@]12C3
0.0, 32.4 ± 0.6, 46.0 ± 0.6, 48.4 ± 2.1, 57.8 ± 2.1, 61.6 ± 0.6, 63.0 ± 0.6